Loss of ethanol, calculated (gas phase, no zero-point energy; products apart; closed-shell steps only; ±0.03 eV)

(reaction energy; eV)
C=N[C@@H]1[C@H](C)O[C@@]1(O)OCC | C=N[C@H]1C(=O)O[C@H]1C.CCO | 0.18
CCOCC(C)C=S | C=C(C)C=S.CCO | 0.44
C=C[C@@H](OCC)[C@@H](C)S | C=C=CC(C)S.CCO | 1.22
CCOC(=O)C(N)CC | CCC(N)=C=O.CCO | 2.03